Calculated barriers for different R in [R][SiH2]Cl with aniline (addition) (gas phase, electronic energies; relative to separate molecules; lowest routes found; ±3 kJ/mol)

R = amino: N[SiH2]Cl.Nc1ccccc1 → NC1=CCC=C[C@H]1[Si@@H](N)Cl

barrier, reaction energy (kJ/mol)
amino: 180, 0
cyano: 166, -6
carboxymethyl: 181, -7
mercapto: 169, -2
H: 185, +5